Computed reactions and barriers (electronic energies, gas phase; reactants and products apart; from a machine-learned potential)

C1C[O:2][S:3]O1.CC#C[SiH2:1]C → CC#C[SiH:1](C)[O:2]CCO[SH:3] (two become one): broken Si1–H4, O2–S3; formed Si1–O2, H4–S3; ΔE -216 ± 3 kJ/mol, activation energy 111 ± 3 kJ/mol

C1C[O:3][S:4]O1.CC#[C:1][SiH2:2]C → CC#[C:1][S:4]OCC[O:3][SiH2:2]C (two become one): broken C1–Si2, O3–S4; formed C1–S4, Si2–O3; ΔE -148 ± 3 kJ/mol, activation energy 148 ± 3 kJ/mol

---

CC/[C:2](=C/[CH3:1])C/[CH:3]=[N:4]\C → CC[C@:2]1(C=[CH2:1])C[C@H:3]1[NH:4]C (rearrangement): broken C1–H5; formed C2–C3, N4–H5; ΔE 51 ± 3 kJ/mol, activation energy 187 ± 3 kJ/mol

C/C=C(/CC)[CH2:1]/[CH:2]=N\C → C/C=C(/CC)[CH3:1].C[N+]#[C-:2] (fragmentation): broken C1–C2, C2–H3; formed C1–H3; ΔE 72 ± 3 kJ/mol, activation energy 340 ± 3 kJ/mol

CC/[C:2](C/C=N\[CH3:3])=[CH:1]/C → CC[C:2]1([CH2:1]C)CC=N[CH2:3]1 (rearrangement): broken C3–H4; formed C1–H4, C2–C3; ΔE -89 ± 3 kJ/mol, activation energy 363 ± 3 kJ/mol

---

C[C@@H]1OC(=[CH2:1])[N:2]([OH:3])[C@@H]1Cl → C[C@@H]1OC([CH2:1][OH:3])=[N:2][C@@H]1Cl ([1,3] shift of a group): broken N2–O3; formed C1–O3; ΔE -189 ± 3 kJ/mol, activation energy 197 ± 9 kJ/mol

ON1C(=[CH2:1])[O:2][C@@H:3]([CH3:4])[C@H]1Cl → ON(C([CH3:1])=[O:2])C(Cl)[CH:3]=[CH2:4] (rearrangement): broken O2–C3, C4–H5; formed C1–H5; ΔE -40 ± 3 kJ/mol, activation energy 228 ± 3 kJ/mol

C=C1N(O)[C@H](Cl)[C@H:2]([CH3:3])[O:1]1 → C=C(N(O)C(Cl)[CH:2]=[CH2:3])[OH:1] (rearrangement): broken O1–C2, C3–H4; formed O1–H4; ΔE 62 ± 3 kJ/mol, activation energy 288 ± 3 kJ/mol

C=C1O[C@@H](C)[C@@H:1](Cl)[N:2]1[OH:3] → C=C1O[C@@H](C)[C@@:1](Cl)([OH:3])[NH:2]1 (rearrangement): broken C1–H4, N2–O3; formed C1–O3, N2–H4; ΔE -167 ± 3 kJ/mol, activation energy 371 ± 3 kJ/mol

---

C[N:1]1CSC[C:2]1(C)[OH:3] → C[NH:1]CSC[C:2](C)=[O:3] (rearrangement): broken N1–C2, O3–H4; formed N1–H4; ΔE 32 ± 2 kJ/mol, activation energy 157 ± 2 kJ/mol

C[N:1]1CSC[C:2]1(O)[CH3:3] → C[NH:1]CSC[C:2](O)=[CH2:3] (rearrangement): broken N1–C2, C3–H4; formed N1–H4; ΔE 72 ± 2 kJ/mol, activation energy 291 ± 2 kJ/mol

CN1CSC[C:1]1([CH3:2])[OH:3] → CN1CSC[C:1]1=[O:3].[CH4:2] (loss of methane): broken C1–C2, O3–H4; formed C2–H4; ΔE -22 ± 2 kJ/mol, activation energy 315 ± 2 kJ/mol

CC1(O)[N:1](C)CS[CH2:2]1 → CC1(O)[NH+:1](C)CS[CH-:2]1 (hydrogen shift): broken C2–H3; formed N1–H3; ΔE 291 ± 2 kJ/mol, activation energy 319 ± 2 kJ/mol

CC1(O)CSC[N:2]1[CH3:1] → CC1(O)CSC[NH+:2]1[CH2-:1] ([1,2] hydrogen shift): broken C1–H3; formed N2–H3; ΔE 244 ± 2 kJ/mol, activation energy 344 ± 2 kJ/mol

---

C[C:1]1([CH2:2][NH2:3])COCC1=[C:4]=C=O → C[C:1]1=C([CH:4]=C=O)COC1.[CH2:2]=[NH:3] (fragmentation): broken C1–C2, N3–H5; formed C4–H5; ΔE 37 ± 3 kJ/mol, activation energy 162 ± 3 kJ/mol

C[C:1]1([CH2:2]N)COC[C:3]1=C=[C:4]=O → C/[C:1](COC[C:3]#C[CH:4]=O)=[CH:2]\N (rearrangement): broken C1–C3, C2–H5; formed C4–H5; ΔE 82 ± 3 kJ/mol, activation energy 213 ± 3 kJ/mol

NC[C:2]1([CH3:1])COC[C:3]1=C=C=O → NC[C:2](COC[CH:3]=C=C=O)=[CH2:1] (rearrangement): broken C1–H4, C2–C3; formed C3–H4; ΔE 103 ± 3 kJ/mol, activation energy 291 ± 3 kJ/mol

CC1(C[NH2:1])COCC1=[C:2]=[C:3]=O → CC12COCC1=[CH:2][C:3](=O)[NH:1]C2 (rearrangement): broken N1–H4; formed N1–C3, C2–H4; ΔE -202 ± 3 kJ/mol, activation energy 294 ± 3 kJ/mol

NCC1([CH3:1])COC[C:2]1=C=C=[O:3] → NC[C@@]12COC[C@:2]1(C#C[OH:3])[CH2:1]2 (rearrangement): broken C1–H4; formed C1–C2, O3–H4; ΔE 101 ± 3 kJ/mol, activation energy 373 ± 3 kJ/mol

C[C:1]1([CH2:2][NH2:3])COCC1=C=C=O → C[CH:1]1COCC1=C=C=O.[CH2:2]=[NH:3] (fragmentation): broken C1–C2, N3–H4; formed C1–H4; ΔE 105 ± 3 kJ/mol, activation energy 398 ± 3 kJ/mol

---

CC(C(C(=O)[C:3](C)=[O:4])=[S:2])=[CH2:1] → CC1=C2C(=O)[C:3](C)([S:2]2)[O:4][CH2:1]1 (rearrangement): formed C1–O4, S2–C3; ΔE 189 ± 3 kJ/mol, activation energy 199 ± 3 kJ/mol

C[C:3](C(=O)C(=S)C(=[CH2:1])[CH3:2])=[O:4] → C[C:3]1([OH:4])C(=O)C(=S)C(=[CH2:2])[CH2:1]1 (rearrangement): broken C2–H5; formed C1–C3, O4–H5; ΔE -30 ± 3 kJ/mol, activation energy 206 ± 3 kJ/mol

C[C:2](C(=S)C(=O)C([CH3:3])=[O:4])=[CH2:1] → C[C:2]1([CH3:1])C(=S)C(=O)C(=[CH2:3])[O:4]1 (rearrangement): broken C3–H5; formed C1–H5, C2–O4; ΔE -10 ± 3 kJ/mol, activation energy 237 ± 3 kJ/mol

C=C(C)C(=S)C(=O)C([CH3:1])=[O:2] → C=C(C)C(=S)C(=O)C(=[CH2:1])[OH:2] ([1,3] hydrogen shift): broken C1–H3; formed O2–H3; ΔE 15 ± 3 kJ/mol, activation energy 296 ± 3 kJ/mol

C[C:3](C(=O)C(=S)C(=[CH2:1])[CH3:2])=[O:4] → C[CH:3]1C(=O)C(=S)C(=[CH2:2])[CH2:1][O:4]1 (rearrangement): broken C2–H5; formed C1–O4, C3–H5; ΔE 23 ± 3 kJ/mol, activation energy 299 ± 3 kJ/mol

---

C/[C:1](CN)=N\O.C1SC2=[C:2]1NN2 → C[C@@:1](CN)([N-]O)[C@:2]12CSC1=[NH+]N2 (addition): formed C1–C2; ΔE 4 ± 10 kJ/mol, activation energy 67 ± 4 kJ/mol

C/[C:1](CN)=N\O.C1S[C:2]2=C1NN2 → C[C@@:1](CN)([N-]O)[C@@:2]12N[NH+]=C1CS2 (addition): formed C1–C2; ΔE -3 ± 9 kJ/mol, activation energy 72 ± 4 kJ/mol

C1S[C:3]2=[C:4]1NN2.NC/C([CH3:1])=[N:2]/O → NCC(=[CH2:1])[N:2](O)[C@:3]12NN[C@H:4]1CS2 (addition): broken C1–H5; formed N2–C3, H5–C4; ΔE -194 ± 4 kJ/mol, activation energy 96 ± 4 kJ/mol

---

COC=C=C[C@H:1]1C2=C(Cl)[C@:2]21C → COC=C=C/[CH:1]=C1C(Cl)=[C:2]\1C (ring opening): broken C1–C2; ΔE -111 ± 3 kJ/mol, activation energy 132 ± 3 kJ/mol

COC=C=C[C@H]1[C:1]2=C(Cl)[C@@:2]12[CH3:3] → COC=C=CC1[CH:1]=C(Cl)[C:2]1=[CH2:3] (rearrangement): broken C1–C2, C3–H4; formed C1–H4; ΔE -203 ± 3 kJ/mol, activation energy 199 ± 3 kJ/mol

COC=C=C[C@H:1]1[C:2]2=C(Cl)[C@@:3]12C → COC=C=C[C:1]#[C:2]/C(Cl)=[CH:3]\C (rearrangement): broken C1–C3, C1–H4, C2–C3; formed C3–H4; ΔE -191 ± 3 kJ/mol, activation energy 214 ± 3 kJ/mol